Computed reactions, easiest found (gas phase, electronic energies; products in contact; machine-learned potential, ±0.3 kcal/mol)

{"reactant": "C=CC([O-])(C=C)C=C", "reactions_kcal_mol": [{"product": "[CH-]=CC(O)(C=C)C=C", "barrier": 20.6, "reaction_energy": 19.1, "type": "[1,4] hydrogen shift"}, {"product": "C=[C-]C(O)(C=C)C=C", "barrier": 36.2, "reaction_energy": 21.0, "type": "[1,3] hydrogen shift"}, {"product": "C#C.C=C/C([O-])=C\\C", "barrier": 47.2, "reaction_energy": 9.0, "type": "loss of acetylene"}, {"product": "C=CC1(C=C)[CH-]CO1", "barrier": 53.6, "reaction_energy": 41.2, "type": "ring closure (ring of 4)"}]}